[R][SiH2]Cl with methyl vinyl ether: computed barriers against R (gas phase, electronic energies; relative to separate molecules; lowest routes found; ±0.02 eV)

R = tert-butyl: C=COC.CC(C)(C)[SiH2]Cl → COC(Cl)C[SiH2]C(C)(C)C

R,barrier / eV,reaction energy / eV
cyanomethyl,1.47,+0.05
bromo,1.44,+0.08
amino,1.54,+0.28
methoxy,1.61,+0.27
methoxymethyl,1.60,+0.20
tert-butyl,1.69,+0.23
H,1.54,+0.13